Calculated reactions, lowest barriers found (electronic energies, gas phase; reactants and products apart; closed-shell steps only; from a machine-learned potential)

# NCN.NO
→ NCN.[NH3+][O-]: Ea = 32.5 ± 0.3 kcal/mol; reaction energy +24.5 ± 0.4 kcal/mol
→ N.NCON: Ea = 57.3 ± 0.4 kcal/mol; reaction energy -5.3 ± 0.3 kcal/mol
# Cl.O=C/C=C\Oc1ccccc1
→ O/C=C\C(Cl)Oc1ccccc1: Ea = 9.8 ± 0.8 kcal/mol; reaction energy -9.8 ± 0.8 kcal/mol
→ OC(Cl)/C=C\Oc1ccccc1: Ea = 20.7 ± 0.9 kcal/mol; reaction energy -7.4 ± 0.8 kcal/mol
→ O=CCC(Cl)Oc1ccccc1: Ea = 28.1 ± 0.8 kcal/mol; reaction energy -16.1 ± 0.8 kcal/mol
→ O/C=C/C(Cl)Oc1ccccc1: Ea = 28.7 ± 0.8 kcal/mol; reaction energy -7.9 ± 0.8 kcal/mol
→ O=C/C=C\OC1(Cl)C=CC=CC1: Ea = 40.9 ± 0.9 kcal/mol; reaction energy +14.9 ± 0.8 kcal/mol
→ O=C/C=C\OC1=CCC=CC1Cl: Ea = 53.4 ± 0.9 kcal/mol; reaction energy +15.8 ± 0.8 kcal/mol
→ O=CC(Cl)COc1ccccc1: Ea = 54.1 ± 0.8 kcal/mol; reaction energy -11.3 ± 0.8 kcal/mol
# CC(=O)NCN.c1c[nH]cn1
→ CC(O)(NCN)n1ccnc1: Ea = 35.0 ± 0.8 kcal/mol; reaction energy +6.5 ± 0.8 kcal/mol
→ CC(=O)N[C@@H](N)[C@@H]1N=CCN1: Ea = 67.8 ± 0.8 kcal/mol; reaction energy -2.0 ± 0.8 kcal/mol
→ CC(=O)NCNC1CN=CN1: Ea = 73.9 ± 0.8 kcal/mol; reaction energy -1.6 ± 0.8 kcal/mol
# C=C(C)CN.CP(C)C
→ CCC(C)(CN)P(C)C: Ea = 71.5 ± 2.1 kcal/mol; reaction energy -17.9 ± 0.7 kcal/mol
→ C.C=C(C)CNP(C)C: Ea = 85.0 ± 0.6 kcal/mol; reaction energy -7.1 ± 0.6 kcal/mol
→ CC(CN)CCP(C)C: Ea = 91.7 ± 0.7 kcal/mol; reaction energy -19.9 ± 0.6 kcal/mol
# C#CCCN.c1cc[nH]c1
→ NCCC1=C[C@@H]2C=C[C@H]1N2: Ea = 34.3 ± 0.7 kcal/mol; reaction energy -4.1 ± 0.7 kcal/mol
→ NCC/C=C/C1C=CN=C1: Ea = 54.0 ± 0.7 kcal/mol; reaction energy -17.6 ± 0.7 kcal/mol
→ C#CC[C@@H](N)[C@H]1C=CCN1: Ea = 69.1 ± 0.7 kcal/mol; reaction energy +2.6 ± 0.7 kcal/mol
# C[C@@H]1NCO[C@H]1ON
→ C=N[C@@H](C)[C@@H](O)ON: Ea = 47.7 ± 0.6 kcal/mol; reaction energy +7.0 ± 0.6 kcal/mol
→ CC1=COCN1.NO: Ea = 68.5 ± 0.6 kcal/mol; reaction energy +23.9 ± 0.6 kcal/mol
→ C=CC(ON)OCN: Ea = 75.2 ± 0.6 kcal/mol; reaction energy +19.2 ± 0.6 kcal/mol
→ CC1NCOC1=O.N: Ea = 78.5 ± 0.6 kcal/mol; reaction energy -45.7 ± 0.6 kcal/mol
→ C/C(=C\ON)NCO: Ea = 85.5 ± 0.6 kcal/mol; reaction energy +15.9 ± 0.6 kcal/mol
# CC#CCN.c1ccoc1
→ CC(=C=CN)C1C=COC1: Ea = 43.1 ± 0.7 kcal/mol; reaction energy -7.4 ± 0.7 kcal/mol
→ C=C=C(CN)C1C=COC1: Ea = 44.9 ± 0.7 kcal/mol; reaction energy -3.8 ± 0.7 kcal/mol
→ CC#CCNC1CC=CO1: Ea = 62.3 ± 0.7 kcal/mol; reaction energy -5.7 ± 0.7 kcal/mol
# O=C=C=C1N=COC1C=O
→ O=C=Cc1cocn1.[C-]#[O+]: Ea = 31.2 ± 0.7 kcal/mol; reaction energy -24.6 ± 0.7 kcal/mol
→ O=C=C1/C(=N/C=O)C1C=O: Ea = 40.4 ± 0.7 kcal/mol; reaction energy +17.8 ± 0.7 kcal/mol
→ O=C=Cc1ncoc1C=O: Ea = 59.9 ± 0.7 kcal/mol; reaction energy -30.6 ± 0.7 kcal/mol
→ O=C=C1[C@@H]2N=CO[C@]12C=O: Ea = 60.3 ± 0.7 kcal/mol; reaction energy +9.0 ± 0.7 kcal/mol
→ O=C=C=C1N[C]OC1C=O: Ea = 78.5 ± 0.7 kcal/mol; reaction energy +26.3 ± 0.7 kcal/mol